Loss of acetylene: 6 computed examples (electronic energies, gas phase; products apart; closed-shell steps only; ±0.5 kcal/mol)

(reaction energy, barrier; kcal/mol)
C#CC(C)(N)N → C#C.CC(=N)N: 9, 53
C=COC#CC(N)(S)C=C → C#C.C=COC=C=C(N)S: 27, 64
C=CCCCC(C)Br → C#C.CCCC(C)Br: 38, 118
C#CC(C=C)CCC=C → C#C.C=C=CCCC=C: 37, 69
C=CCCC(C=C)C=C → C#C.C=CCC/C=C/C: 36, 72
C=CC(S)CC(C=C)S(C)=O → C#C.C=CC(S)C[CH-][S+](C)O: 65, 95